Calculated reaction energies (gas phase, no zero-point energy; products apart; closed-shell steps only; from a machine-learned potential, ±0.6 kcal/mol)

CC(OCl)N1NN(C)O1
  CC(/N=[NH+]/N(C)[O-])OCl   ΔE = -34 kcal/mol
  C/N=[NH+]/N([O-])C(C)OCl   ΔE = -27 kcal/mol
  CC(/N=[NH+]\N(C)[O-])OCl   ΔE = -28 kcal/mol
  C/N=[NH+]\N([O-])C(C)OCl   ΔE = -26 kcal/mol
  CC(N=O)OCl.CN=N   ΔE = -34 kcal/mol
  CC(N=N)OCl.CN=O   ΔE = -35 kcal/mol

* * *

CC1(O)OCCNO1
  CC(=O)OCCNO   ΔE = -4 kcal/mol
  CC(=O)ONCCO   ΔE = -5 kcal/mol
  C=C(O)ONCCO   ΔE = 24 kcal/mol
  C[C@@]1(O)OC[C@H](N)O1   ΔE = -38 kcal/mol
  CC(=O)O.N=CCO   ΔE = -29 kcal/mol

* * *

C/C(O)=C(/N)CC(C)C
  CC(=O)C(N)CC(C)C   ΔE = -5 kcal/mol
  CC(O)=C=CC(C)C.N   ΔE = 33 kcal/mol
  C=C=C(N)CC(C)C.O   ΔE = 32 kcal/mol

* * *

BC(F)(OC#COC)OCO
  CO[C][C@@H]1B[C@@](F)(OCO)O1   ΔE = 4 kcal/mol